Computed reactant, transition state and product (gas phase, no zero-point energy; from a machine-learned potential, ±0.6 kcal/mol)

C=NC1=N[C@]23CC[C@]12C3 → C=NC1=NC(=C)CC1=C

Reactant (Å):
C -1.3 -2.2 -1.7
N -1.5 -1.7 -0.5
C -0.4 -1.0 0.0
C -0.6 0.3 0.8
C -0.3 1.6 -0.1
C 1.2 1.3 -0.2
C 1.1 0.0 0.7
N 0.8 -1.3 0.1
C 0.4 0.2 1.9
H -2.0 -2.8 -2.2
H -0.4 -2.0 -2.3
H -0.5 2.5 0.4
H -0.8 1.6 -1.0
H 1.9 2.0 0.1
H 1.5 1.0 -1.2
H 0.3 -0.6 2.6
H 0.5 1.2 2.5

Transition state (Å), 32 kcal/mol above it:
C -1.3 -2.1 -1.7
N -1.5 -1.8 -0.5
C -0.5 -0.9 0.1
C -0.8 0.3 0.8
C -0.5 1.5 -0.1
C 1.5 1.1 -0.1
C 1.3 -0.1 0.7
N 0.8 -1.2 0.0
C 0.4 0.3 1.8
H -2.0 -2.8 -2.1
H -0.5 -1.8 -2.3
H -0.5 2.5 0.4
H -0.9 1.5 -1.1
H 1.9 2.0 0.3
H 1.7 1.0 -1.2
H 0.3 -0.5 2.5
H 0.6 1.2 2.3

Product (Å), at -67 kcal/mol:
C -1.2 -1.5 -2.3
N -1.5 -1.2 -1.1
C -0.5 -0.5 -0.4
C -0.8 0.5 0.6
C -2.1 0.9 0.9
C 2.8 0.0 0.6
C 1.5 0.1 0.4
N 0.8 -0.8 -0.5
C 0.5 1.0 1.1
H -1.9 -2.1 -2.9
H -0.3 -1.2 -2.8
H -2.3 1.7 1.6
H -2.9 0.4 0.4
H 3.3 0.7 1.2
H 3.4 -0.7 -0.0
H 0.5 0.9 2.2
H 0.7 2.0 0.9

Bond lengths, start to saddle to product (Å; atoms in order): C4-C7 1.73, 2.15, 2.35; C5-C6 1.53, 1.97, 4.96


OCC1CC1 → C/C=C/CO

Reactant (Å):
C 1.2 0.4 0.5
C -0.0 -0.5 0.5
C -0.2 1.0 0.7
C -0.5 -1.1 -0.7
O -0.4 -0.3 -1.9
H 1.6 0.6 -0.5
H 1.9 0.4 1.3
H -0.2 -1.1 1.4
H -0.4 1.4 1.7
H -0.6 1.6 -0.1
H -1.6 -1.4 -0.6
H 0.0 -2.0 -0.9
H -1.1 0.3 -1.9

Transition state (Å), 70 kcal/mol above it:
C 0.3 0.6 0.4
C -0.5 -0.5 0.1
C 0.1 1.7 1.4
C -0.3 -1.5 -1.0
O 0.1 -0.8 -2.2
H 0.9 0.9 -0.5
H 1.0 0.3 1.2
H -1.3 -0.8 0.9
H 0.9 2.5 1.4
H -0.5 1.5 2.2
H -1.1 -2.1 -1.1
H 0.6 -2.1 -0.7
H -0.6 -0.2 -2.4

Product (Å), at -8 kcal/mol:
C 0.3 0.5 0.3
C -0.4 -0.6 0.1
C 0.3 1.3 1.5
C -0.4 -1.4 -1.1
O 0.3 -0.9 -2.2
H 1.0 0.8 -0.5
H 1.3 1.4 2.0
H -1.0 -1.0 0.9
H 0.0 2.3 1.3
H -0.3 0.9 2.3
H -1.5 -1.6 -1.4
H 0.0 -2.4 -1.0
H -0.1 -0.0 -2.4

Bond lengths, start to saddle to product (Å; atoms in order): C1-H7 1.08, 1.16, 2.14; C2-C3 1.50, 2.60, 2.50; C3-H7 2.23, 1.66, 1.09


C=C(C)C(F)(C[SiH3])S[SiH3] → C=C(C)C(=C)S[SiH3].F[SiH3]

Reactant (Å):
C -1.7 0.6 1.1
C -0.4 0.1 1.0
C 0.5 -0.3 2.1
C 0.2 0.0 -0.4
F -0.8 0.4 -1.3
C 1.4 0.9 -0.7
Si 1.2 2.2 -2.0
S 0.6 -1.7 -0.8
Si -1.2 -2.7 -0.3
H -2.3 0.8 0.3
H -2.1 0.6 2.1
H 1.4 0.3 2.1
H -0.0 -0.0 3.1
H 0.7 -1.3 2.1
H 2.3 0.3 -0.9
H 1.7 1.4 0.3
H 0.1 3.1 -1.6
H 0.9 1.6 -3.3
H 2.4 3.0 -2.0
H -2.4 -2.1 -0.9
H -1.4 -2.8 1.2
H -1.0 -4.1 -0.8

Transition state (Å), 28 kcal/mol above it:
C -1.5 0.7 1.0
C -0.3 0.1 1.0
C 0.5 -0.4 2.3
C 0.6 -0.1 -0.2
F -0.7 0.6 -1.5
C 1.6 0.8 -0.5
Si 0.7 1.9 -2.0
S 0.7 -1.7 -0.8
Si -1.2 -2.6 -0.4
H -2.0 1.0 0.1
H -2.0 0.8 2.0
H 1.4 0.1 2.4
H -0.2 -0.2 3.1
H 0.7 -1.4 2.2
H 2.5 0.4 -1.0
H 1.8 1.5 0.2
H -0.3 2.9 -1.6
H 0.6 1.4 -3.4
H 1.9 2.8 -2.1
H -2.3 -1.7 -1.0
H -1.4 -2.7 1.1
H -1.1 -3.9 -1.0

Product (Å), at -22 kcal/mol:
C -0.8 0.7 1.5
C 0.3 -0.1 1.5
C 0.7 -0.9 2.7
C 1.1 -0.3 0.3
F -1.6 1.5 -1.8
C 1.7 0.7 -0.3
Si -0.8 2.4 -2.9
S 1.4 -2.0 -0.3
Si -0.7 -2.6 -0.5
H -1.1 1.2 0.6
H -1.4 0.8 2.4
H 1.7 -0.7 3.0
H 0.0 -0.7 3.6
H 0.6 -2.0 2.6
H 2.3 0.6 -1.2
H 1.7 1.7 0.1
H -1.5 3.7 -3.0
H -0.8 1.7 -4.2
H 0.6 2.6 -2.4
H -1.5 -1.6 -1.3
H -1.3 -2.7 0.9
H -0.6 -3.9 -1.1

Bond lengths, start to saddle to product (Å; atoms in order): C4-F5 1.40, 1.96, 3.91; C6-Si7 1.88, 2.00, 4.01; F5-Si7 2.75, 1.88, 1.59